Isomers, calculated energies in kcal/mol (gas phase, electronic energies; best shapes found; machine-learned potential, ±0.6 kcal/mol)

isomer,energy
CC(=O)C[Si](C)(O)F,0.0
CC(=O)CO[SiH](C)F,27.9
CO[SiH](F)CC(C)=O,29.1
CC(=O)C[SiH](C)OF,144.3
C/C(O)=C/[SiH](C)OF,152.4